Loss of propene: 8 computed examples (gas phase, no zero-point energy; products apart; closed-shell steps only; ±0.7 kcal/mol)

(barrier, reaction energy; kcal/mol)
CC/N=C(\ON)OC(C)C>>C=CC.CCNC(=O)ON  38.6  -4.8
CCCC=C=NCC(C)O>>C#CNCC(C)O.C=CC  68.0  39.5
CCCOC(Br)C=N>>C=CC.N=CC(O)Br  70.0  13.8
CC(C)N(C)[SiH3]>>C=CC.CN[SiH3]  73.2  18.9
C=C(C)C(N)(O)C(C)(C)N>>C=CC.CC(C)(N)C(N)=O  75.9  -3.4
C=C(C)C(=O)CC(=O)NC>>C=CC.CN1C(=O)CC1=O  84.0  19.7
C=C(C)C(N)F>>C=CC.N=CF  104.7  21.7
CC(C)[C@](C)(Cl)[C@@H](C)C=O>>C=CC.C[C@@H](Cl)[C@@H](C)C=O  109.7  24.1